[1,5] shift of a group: 10 computed examples (gas phase, electronic energies; closed-shell steps only; from a machine-learned potential)

(reaction energy; kJ/mol)
- S=NC1=C2CSCC1CS2 → C=C1SCC2CSSN=C12: -230 ± 9
- S=NC1=C2CSCC1CS2 → S=C1CSCC2CSN=C12: -199 ± 9
- C#CC1=C2CBSC1NO2 → C=C1ONC2SBC=C=C12: -44 ± 3
- CS(=O)C=C=C[Si](C)(C)C → [CH-]=C=C[S+](C)O[Si](C)(C)C: 4 ± 3
- C=NC#CC(F)SCC → CCSCN=C=C=CF: 4 ± 3
- BC1(N=C=C=C=S)CN1 → BC1=NC#CC(=S)NC1: 38 ± 3
- C=C/N=C(/C=N)SS → N=CC(=S)/N=C/CS: -10 ± 2
- C=C(Br)/C(=N\OCO)OC → CO/C(N=O)=C(\Br)CCO: 62 ± 3
- C=CC=C=Cc1ccc(C(F)(F)F)cc1 → C#C/C=C\Cc1ccc(C(F)(F)F)cc1: 18 ± 4
- CCC/C(C)=C\C(=O)F → C=C(C)/C=C(/F)OCC: 143 ± 3